Isomers by computed energy, kJ/mol (gas phase, no zero-point energy; best shapes found; from a machine-learned potential)

CC(N)(F)C(=O)C=O  0
C[C@@]1(F)N[C@H](O)C1=O  50 ± 2
C[C@@]1(F)N2[C@H](O)[C@]21O  174 ± 2

F[SiH2]C/N=C(\Cl)SBr  0
F[SiH2]C/N=C(/Cl)SBr  20 ± 2
F/C(=N/C[SiH2]Cl)SBr  58 ± 2
F/C(Cl)=N\C[SiH2]SBr  116 ± 2
FC(Cl)(SBr)N1C[SiH2]1  233 ± 2

O=C1C[C@@]2(F)CO[C@]1(O)N2O  0
OC1=C[C@@]2(F)CO[C@]1(O)ON2  41 ± 3
C=C(F)CC(O)(N=O)C(=O)O  42 ± 3
O=NC1(F)COC(O)=C(O)C1  107 ± 3
O=[NH+]C1(F)COC(O)=C([O-])C1  122 ± 9

C/C=C/[NH2+][BH2-]CC(C)=O  0
BCC(C)(O)/C(C)=C/N  107 ± 3
BC[C@@]1(C)O[C@@]1(C)CN  162 ± 3